Calculated reaction energies (gas phase, no zero-point energy; reactants and products apart)

**COCC1=C(ON)OC1**

| product | reaction energy (kcal/mol) | kind |
|---|---|---|
| C=C(COC)C(=O)ON | -43.1 ± 0.6 | ring opening |
| C=C1COC1ON.C=O | +6.2 ± 0.6 | loss of formaldehyde |

* * *

**CN(C#CO)/C(F)=C/[SiH3]**

| product | reaction energy (kcal/mol) | kind |
|---|---|---|
| C[N+]1=C(F)C([SiH3])C(O)=[C-]1 | -5.2 ± 0.6 | ring closure (ring of 5) |
| C[N+](=C=C[O-])/C(F)=C/[SiH3] | -1.1 ± 0.7 | [1,2] hydrogen shift |
| CC1=C(O)C([SiH3])C(F)=N1 | -61.4 ± 0.6 |  |

* * *

**NNC1CS1**

| product | reaction energy (kcal/mol) | kind |
|---|---|---|
| N/N=C/CS | -6.5 ± 0.3 |  |
| N=[NH+][CH-]CS | +15.7 ± 0.3 |  |
| NN/C=C/S | +3.6 ± 0.3 |  |
| NNCC=S | +6.6 ± 0.3 |  |
| N=CCSN | -16.7 ± 0.3 |  |
| CS/C=N/N | -6.7 ± 0.3 |  |

* * *

**CCOCl.N=CC12CB1C2**

| product | reaction energy (kcal/mol) | kind |
|---|---|---|
| CCOC1(C=N)CB(Cl)C1 | -132.6 ± 0.7 |  |

* * *

**O=C1PCC[C@@]1(Cl)[C@H]1C=N1**

| product | reaction energy (kcal/mol) | kind |
|---|---|---|
| [C-]#[N+]CC1(Cl)CCPC1=O | -20.3 ± 0.7 |  |
| Cl.[C-]#[N+]/C=C1\CCPC1=O | -4.5 ± 0.7 | loss of hydrogen chloride |
| ClC1=C(OC2C=N2)PCC1 | +17.4 ± 0.7 | [3,3] sigmatropic shift |
| OC1=PCC[C@@]1(Cl)[C@H]1C=N1 | +4.0 ± 0.7 | [1,3] hydrogen shift |
| O=CP1CC[C@@]1(Cl)[C@H]1C=N1 | +18.7 ± 0.7 |  |

* * *

**NC(=O)C(N)(CO)CBr**

| product | reaction energy (kcal/mol) | kind |
|---|---|---|
| N=C(O)C(N)(CO)CBr | +14.7 ± 0.6 | [1,3] hydrogen shift |
| N[C@@]1(CBr)CO[C@]1(N)O | +25.4 ± 0.6 |  |
| N[C@@]1(O)N[C@]1(CO)CBr | +37.8 ± 0.6 |  |
| [NH3+][C@@]1([O-])N[C@@]1(CO)CBr | +57.7 ± 0.6 |  |
| NC(=O)C([NH3+])([CH-]Br)CO | +56.8 ± 0.6 | [1,3] hydrogen shift |
| N.NC(=O)/C(=C\O)CBr | +4.4 ± 0.6 | loss of ammonia |
| CBr.N=C(CO)C(N)=O | +19.8 ± 0.6 | loss of bromomethane |